Calculated reactions (electronic energies, gas phase; from a machine-learned potential, ±0.6 kcal/mol)

# C1CCN2COC2C1
→ C1=NCCCC1.C=O: barrier 30.9 kcal/mol
→ C=NCCCCC=O: barrier 38.6 kcal/mol